Computed reactant, transition state and product (gas phase, electronic energies; from a machine-learned potential, ±0.6 kcal/mol)

CPC(C)(C)C=C(C)C → C=P.CC(C)=CC(C)C

Reactant (Å):
C -1.20 -0.35 2.25
P 0.61 -0.04 2.33
C 1.12 -0.20 0.53
C 2.56 0.31 0.46
C 1.12 -1.69 0.17
C 0.28 0.70 -0.35
C -0.77 0.47 -1.14
C -1.35 1.61 -1.94
C -1.48 -0.83 -1.38
H -1.38 -1.42 2.14
H -1.65 -0.04 3.19
H -1.68 0.19 1.43
H 0.55 1.38 2.35
H 2.95 0.18 -0.56
H 3.20 -0.25 1.14
H 2.63 1.37 0.71
H 1.29 -1.82 -0.90
H 1.94 -2.18 0.71
H 0.20 -2.20 0.44
H 0.62 1.73 -0.31
H -1.35 1.38 -3.00
H -0.80 2.54 -1.78
H -2.40 1.79 -1.66
H -1.15 -1.28 -2.32
H -2.55 -0.66 -1.48
H -1.33 -1.56 -0.59

Transition state (Å), 46.1 kcal/mol above it:
C -1.14 -0.03 2.12
P 0.57 -0.18 2.22
C 1.33 -0.24 0.07
C 2.71 0.37 0.26
C 1.43 -1.73 -0.19
C 0.36 0.58 -0.50
C -1.04 0.34 -0.63
C -1.83 1.49 -1.24
C -1.58 -1.02 -1.08
H -1.74 -0.93 2.23
H -1.63 0.89 2.43
H -1.28 0.30 0.59
H 0.90 1.19 2.32
H 3.32 0.19 -0.63
H 3.22 -0.09 1.10
H 2.65 1.44 0.43
H 1.89 -1.89 -1.17
H 2.07 -2.20 0.56
H 0.48 -2.25 -0.19
H 0.62 1.64 -0.47
H -1.80 1.45 -2.33
H -1.43 2.45 -0.93
H -2.88 1.44 -0.94
H -1.16 -1.32 -2.04
H -2.66 -0.95 -1.20
H -1.39 -1.80 -0.35

Product (Å), at +27.1 kcal/mol:
C -1.08 -0.42 3.39
P 0.48 -0.48 2.83
C 1.37 -0.13 -0.40
C 2.72 0.43 -0.06
C 1.42 -1.59 -0.75
C 0.30 0.68 -0.35
C -1.18 0.49 -0.59
C -1.62 1.44 -1.70
C -1.69 -0.91 -0.87
H -1.61 -1.34 3.59
H -1.63 0.50 3.57
H -1.66 0.83 0.34
H 0.71 0.92 2.73
H 3.44 0.24 -0.86
H 3.12 -0.07 0.83
H 2.69 1.50 0.13
H 2.07 -1.73 -1.62
H 1.87 -2.14 0.07
H 0.46 -2.03 -0.97
H 0.52 1.71 -0.07
H -1.18 1.15 -2.65
H -1.32 2.47 -1.49
H -2.71 1.42 -1.81
H -1.31 -1.29 -1.82
H -2.78 -0.88 -0.95
H -1.43 -1.61 -0.08

Changing bonds at start, saddle and product (Å; atoms numbered as listed): C1–H12 1.09, 1.57, 3.35; P2–C3 1.88, 2.28, 3.37; C7–H12 2.75, 1.25, 1.10